Addition, calculated reaction energy and barrier (gas phase, no zero-point energy; relative to separate molecules; closed-shell steps only; from a machine-learned potential)

reaction energy, barrier in kcal/mol
- C=C(C)C#CC.Nc1ccccc1 → CC#C[C@H](C)C[C@H]1C=CC=CC1=N: 5.3 ± 0.9, 41.6 ± 0.9
- C/C=C/C(C)C.O=CO → CC(C)CC(C)OC=O: -17.1 ± 0.4, 33.4 ± 0.4
- C=CC.C=CO → C=CCC(C)O: -23.9 ± 0.2, 38.7 ± 0.2
- C=CC=C.Nc1ccccc1 → C=CCCC1C=CC=CC1=N: 6.3 ± 0.8, 47.9 ± 0.8
- C=C(C)C(F)F.Nc1ccccc1 → CC(CC1C=CC(N)=CC1)=C(F)F: 16.1 ± 0.9, 59.2 ± 0.9
- C=CC=C.Cl → C/C=C\CCl: -15.4 ± 0.3, 30.4 ± 0.4